Calculated reactions, lowest barriers found (gas phase, electronic energies; relative to separate molecules; machine-learned potential, ±3 kJ/mol)

From B1[C@@H]2C[C@H]12.C[C@@]1(F)O[C@H]1S

| product | barrier (kJ/mol) | reaction energy (kJ/mol) | kind |
|---|---|---|---|
| C[C@@]1(F)OB[C@H]2C[C@H]2[C@H]1S | 36 | -410 |  |
| C[C@]1(F)[C@H](S)OB[C@H]2C[C@H]21 | 98 | -389 |  |


From CC(=O)C(S)Cl.O=C(CO)CBr

| product | barrier (kJ/mol) | reaction energy (kJ/mol) | kind |
|---|---|---|---|
| C=C(O[C@@](O)(CO)CBr)[C@H](S)Cl | 144 | 23 | addition |
| C[C@@](O)(OCC(=O)CBr)[C@H](S)Cl | 154 | -35 | addition |